Computed reactions and their energies (gas phase, no zero-point energy; products apart; from a machine-learned potential, ±2 kJ/mol)

C=C(C(=O)[C:2](O)=[C:3](O)O)[SH:1]>>C=C1C(=O)[CH:2](O)[C:3](O)(O)[S:1]1
broken S1–H4; formed S1–C3, C2–H4
reaction energy -27 kJ/mol

OC(O)=C(O)C(C(=[CH2:1])[SH:2])=[O:3]>>OC(O)=C(O)/C(=C1\[CH2:1][S:2]1)[OH:3]
broken S2–H4; formed C1–S2, O3–H4
reaction energy 118 kJ/mol

O=C(C(O)=C(O)O)C(=[CH2:1])[SH:2]>>O=C(C(O)=C(O)O)C([CH3:1])=[S:2]
broken S2–H3; formed C1–H3
reaction energy 5 kJ/mol

---

C=N[C:1](CC)([NH2:2])[F:3]>>C=N[C:1](CC)=[NH:2].[FH:3]
broken C1–F3, N2–H4; formed F3–H4
reaction energy 62 kJ/mol

N[C:2](F)(N=[CH2:1])[CH2:3][CH3:4]>>N/[C:2](F)=N/[CH3:1].[CH2:3]=[CH2:4]
broken C2–C3, C4–H5; formed C1–H5
reaction energy 85 kJ/mol

C=[N:1][C:2](F)(CC)[NH2:3]>>C=[NH:1].CC[C:2](F)=[NH:3]
broken N1–C2, N3–H4; formed N1–H4
reaction energy 76 kJ/mol

C=N[C:1](F)([NH2:2])[CH2:3]C>>C=N[C:1](F)=[NH:2].C[CH3:3]
broken C1–C3, N2–H4; formed C3–H4
reaction energy 88 kJ/mol